[1,3] hydrogen shift, calculated (gas phase, electronic energies; closed-shell steps only; ±0.6 kcal/mol)

(reaction energy, barrier; kcal/mol)
C=CP(C)C(C)=O>>C=CP(C)C(=C)O  +10.7  68.3
CC(=O)/[NH+]=C/CC#N>>CC(=[OH+])/N=C/CC#N  +11.4  44.4
NC(=O)c1ncccn1>>N=C(O)c1ncccn1  +11.6  48.0
N#CCc1nccc(N)n1>>N#CCc1nccc(=N)[nH]1  +13.3  49.9